Calculated reaction energies (gas phase, electronic energies; reactants and products apart; closed-shell steps only; from a machine-learned potential, ±0.5 kcal/mol)

reactant: C=C(NOC(C)C)N[SiH2]C
product: CC(C)=O.C[SiH2]NC(C)=N
reaction energy: -44.7 kcal/mol

reactant: C=C(NOC(C)C)N[SiH2]C
product: C=C([N-]OC(C)C)[NH2+][SiH2]C
reaction energy: 41.6 kcal/mol

reactant: C=C(NOC(C)C)N[SiH2]C
product: C=C(NO)N[SiH2]C.C=CC
reaction energy: 21.5 kcal/mol

---

reactant: CCC(C)ON=S
product: CCC(C)OS#N
reaction energy: -22.5 kcal/mol

reactant: CCC(C)ON=S
product: CCC(C)SN=O
reaction energy: -8.8 kcal/mol

reactant: CCC(C)ON=S
product: C/C=C\C.O=NS
reaction energy: 17.4 kcal/mol

reactant: CCC(C)ON=S
product: C=CCC.O=NS
reaction energy: 18.8 kcal/mol

reactant: CCC(C)ON=S
product: C/C=C/C.ON=S
reaction energy: 19.8 kcal/mol

---

reactant: NC(N)C1CC1.SN1C=NCO1
product: NC(N)[C@H]1CC[C@H]2N(S)OCN21
reaction energy: -33.7 kcal/mol